Partners for FC(F)(F)OC1=CC1: lowest calculated barriers found (gas phase, electronic energies; relative to separate molecules)

| partner | products | barrier (kcal/mol) | reaction energy (kcal/mol) |
|---|---|---|---|
| methylborane | CBC1(OC(F)(F)F)CC1 | -3.4 ± 0.7 | -68.8 ± 0.7 |
| formonitrile oxide | FC(F)(F)O[C@]12C[C@H]1C=NO2 | 9.9 ± 0.8 | -73.8 ± 0.8 |
| pyrrole | FC(F)(F)O[C@]12C[C@H]1[C@@H]1C=C[C@H]2N1 | 15.2 ± 0.9 | -30.6 ± 0.9 |
| 2-methoxybutadiene | COC1=CC[C@]2(OC(F)(F)F)C[C@@H]2C1 | 15.6 ± 1.0 | -75.2 ± 1.0 |
| silane | C=C(C[SiH3])OC(F)(F)F | 35.1 ± 2.1 | -68.8 ± 0.6 |
| hydroxylamine | NOC1(OC(F)(F)F)CC1 | 38.0 ± 0.7 | -49.3 ± 0.7 |
| hydrogen cyanide | C=NC1C=C1OC(F)(F)F | 40.1 ± 0.7 | -5.6 ± 0.7 |
| water | OC1(OC(F)(F)F)CC1 | 42.5 ± 0.7 | -45.5 ± 0.6 |